Computed reactant, transition state and product (gas phase, no zero-point energy; ±0.03 eV)

NC1CC(NP)=CCO1 → N=CC/C(=C\CO)NP

20
reactant, positions in Å
N -0.549 0.801 -2.845
C -0.732 0.602 -1.433
C 0.152 -0.553 -0.971
C 0.178 -0.651 0.524
N 0.045 -1.916 1.081
P 0.077 -2.323 2.727
C 0.320 0.495 1.199
C 0.443 1.739 0.373
O -0.512 1.800 -0.688
H -1.174 1.526 -3.170
H 0.393 1.123 -3.025
H -1.779 0.333 -1.277
H -0.216 -1.467 -1.434
H 1.166 -0.386 -1.349
H -0.075 -2.672 0.433
H 1.208 -1.572 3.132
H -0.825 -1.353 3.230
H 0.342 0.551 2.277
H 0.266 2.628 0.973
H 1.452 1.825 -0.051

20
transition state, 2.36 eV above the reactant
N -0.389 0.824 -2.877
C -0.836 0.342 -1.697
C -0.014 -0.733 -1.050
C 0.101 -0.653 0.451
N -0.018 -1.880 1.105
P 0.214 -2.225 2.749
C 0.365 0.499 1.080
C 0.521 1.801 0.353
O -0.243 1.815 -0.849
H -1.128 1.332 -3.349
H 0.143 1.700 -1.992
H -1.893 0.347 -1.440
H -0.468 -1.686 -1.338
H 0.974 -0.704 -1.511
H -0.252 -2.663 0.522
H 1.424 -1.521 2.971
H -0.566 -1.195 3.330
H 0.492 0.520 2.153
H 0.181 2.618 0.991
H 1.570 1.989 0.107

20
product, 0.40 eV relative to the reactant
N -1.100 0.649 -2.271
C -0.876 -0.527 -1.840
C 0.414 -0.833 -1.125
C 0.260 -0.550 0.347
N -0.383 -1.583 1.042
P -0.784 -1.650 2.692
C 0.600 0.622 0.906
C 1.204 1.773 0.153
O 0.244 2.626 -0.449
H -2.019 0.719 -2.698
H -0.212 2.110 -1.130
H -1.606 -1.333 -1.932
H 0.688 -1.878 -1.280
H 1.195 -0.208 -1.549
H -0.415 -2.465 0.565
H 0.394 -1.111 3.269
H -1.483 -0.427 2.806
H 0.379 0.781 1.953
H 1.762 2.398 0.847
H 1.918 1.413 -0.595

Bond lengths, start to saddle to product (Å; atoms in order): N1–H11 1.01, 1.35, 2.06; C2–O9 1.43, 1.80, 3.62; O9–H11 2.60, 1.21, 0.97